[1,4] hydrogen shift, calculated barrier and reaction energy (gas phase, no zero-point energy; closed-shell steps only; machine-learned potential)

(barrier, reaction energy; kJ/mol)
CN/C=C1\NCCC=C1N>>CNCC1=[NH+]CCC=C1[NH-]  239 ± 3  +139 ± 3
C=C(N)BC>>C=[BH-]C(C)=[NH2+]  213 ± 1  +56 ± 2
C/C(F)=C(\SN)C(C)(C)CO>>CC(F)C(=S=N)C(C)(C)CO  333 ± 3  +84 ± 3
CC[N+]1=C(O)CC=[C-]1>>CCN1[C]CCC1=O  269 ± 3  -137 ± 2
C=C[C@@]1(O)N=CCOC[C@H]1O>>C=C[C@@]1(O)[NH+]=CCOC[C@H]1[O-]  230 ± 3  +171 ± 3
[O+]#C[C@@H]1C[C@@H](Cl)[SiH-]1>>O=CC1CC(Cl)=[SiH]1  132 ± 2  -6 ± 2
C=C(N)/C(O)=C\C=O>>CC(=[NH2+])C(=O)/C=C/[O-]  137 ± 2  +19 ± 2
COC#C/C=C\F>>C=[O+]/[C-]=C/C=C\F  270 ± 2  +172 ± 2
CC(C)N=C=C=NCCl>>CC(C)=N[C]/C=N\CCl  164 ± 3  -8 ± 3
O=C=C=C([SiH3])C(=O)S>>[O-]C#CC(=[SiH2])C(O)=[SH+]  223 ± 9  +154 ± 9